Substituent effects on [R]CCBr with acetaldehyde enolate (loss of bromide), calculated (electronic energies, gas phase; relative to the pair in contact; products in contact; lowest routes found; machine-learned potential, ±0.7 kcal/mol)

R = cyclopropyl: BrCCC1CC1.C=C[O-] → C=CC1CC1.C=CO.[Br-]

| R | barrier relative to R = H (kcal/mol) | reaction energy (kcal/mol) |
|---|---|---|
| methylsulfonyl | -5 | -16 |
| fluoromethyl | -1 | -25 |
| ethyl | -1 | -21 |
| cyclopropyl | 0 | -18 |
| H | 0 | -24 |
| methoxymethyl | +2 | -25 |
| difluoromethyl | +5 | -26 |
| 2-thienyl | +5 | -26 |
(R = H: 14 kcal/mol)